Computed reactions, easiest found (gas phase, electronic energies; reactants and products apart; closed-shell steps only; machine-learned potential)

Start: BrC12CC1=N2.COC(O)C#N

| product | barrier (kcal/mol) | reaction energy (kcal/mol) |
|---|---|---|
| CO[C@@H](O)C(=N)N1C2=C[C@]21Br | 31.4 ± 0.8 | 10.6 ± 0.8 |
| COC(C#N)O[C-]1CC(Br)=[NH+]1 | 40.8 ± 0.8 | -24.7 ± 0.8 |


Start: CCCCS/C=C(/F)NS

| product | barrier (kcal/mol) | reaction energy (kcal/mol) |
|---|---|---|
| C=CCC.FC(C=S)NS | 50.8 ± 0.7 | 25.8 ± 0.7 |
| CCCCSC/C(F)=[NH+]/[S-] | 53.4 ± 0.7 | 3.8 ± 0.7 |
| CCCC.F/C(C=S)=N\S | 59.9 ± 0.7 | 12.5 ± 0.7 |
| CCCCSC/C(F)=N/S | 62.5 ± 0.7 | -9.1 ± 0.7 |
| CCCCSC=C=NS.F | 62.9 ± 0.7 | 20.5 ± 0.7 |
| CCCCSC#CNS.F | 69.3 ± 0.7 | 32.6 ± 0.7 |


Start: COC(O)(Cl)C#CCl

| product | barrier (kcal/mol) | reaction energy (kcal/mol) |
|---|---|---|
| COC(=O)C#CCl.Cl | 17.5 ± 0.6 | -8.0 ± 0.6 |
| CO/C(O)=C(\Cl)[C]Cl | 42.7 ± 0.6 | 24.9 ± 0.6 |
| CO.O=C(Cl)C#CCl | 43.8 ± 0.6 | 7.0 ± 0.6 |
| C=O.OC(Cl)=C=CCl | 49.8 ± 0.6 | 11.4 ± 0.6 |
| COC(Cl)=C=C(O)Cl | 59.6 ± 0.6 | -0.5 ± 0.6 |


Start: C=C(Cl)C(C)(F)CC

| product | barrier (kcal/mol) | reaction energy (kcal/mol) |
|---|---|---|
| C/C(F)=C(/C)Cl.C=C | 60.4 ± 0.6 | 27.9 ± 0.6 |
| C=C(Cl)C(=C)CC.F | 61.2 ± 0.6 | 15.3 ± 0.6 |
| C=C(Cl)/C(C)=C/C.F | 61.9 ± 0.6 | 13.5 ± 0.6 |
| C#CC(C)(F)CC.Cl | 76.3 ± 0.6 | 33.4 ± 0.6 |
| CCC(C)(F)/C=C\Cl | 96.0 ± 0.6 | 2.8 ± 0.6 |
| C[C@@]1(F)CCC[C@@H]1Cl | 107.0 ± 0.6 | -15.6 ± 0.6 |


Start: CSC(CN)(CCl)SN=O

| product | barrier (kcal/mol) | reaction energy (kcal/mol) |
|---|---|---|
| CSC(S)(CCl)CNN=O | 35.0 ± 0.7 | -2.6 ± 0.7 |
| C=C(SC)SN=O.C=N.Cl | 45.7 ± 0.7 | 38.1 ± 0.7 |
| CS/C(=C\N)CCl.ON=S | 46.7 ± 2.1 | 16.9 ± 0.7 |
| CSC1(CCl)CNN(O)S1 | 50.2 ± 0.7 | 8.7 ± 0.7 |
| CSCC(Cl)(CN)SN=O | 56.4 ± 0.7 | -0.7 ± 0.7 |
| CSC1(CCl)C[NH2+]O[N-]S1 | 61.9 ± 0.7 | 61.1 ± 0.7 |


Start: NC#CCNS.OC=C1CC1

| product | barrier (kcal/mol) | reaction energy (kcal/mol) |
|---|---|---|
| N/C=C(\CNS)C1(C=O)CC1 | 28.1 ± 0.8 | -64.3 ± 0.8 |